Computed reactant, transition state and product (gas phase, electronic energies; from a machine-learned potential, ±1.4 kcal/mol)

C=C[C@@]1([C@@H](C)Cl)[C@H](C)[C@@H]1P → C/C=C(\C(C)=C\P)C(C)Cl

Reactant (Å):
C -0.19 2.93 -0.73
C 0.67 1.94 -0.47
C 0.34 0.52 -0.13
C 1.62 -0.28 0.06
C 1.62 -1.57 0.85
Cl 2.32 -0.61 -1.58
C -0.96 0.31 0.63
C -1.24 -0.73 1.69
C -0.90 -0.02 -0.83
P -1.02 -1.75 -1.42
H -1.27 2.78 -0.72
H 0.16 3.92 -0.96
H 1.73 2.17 -0.51
H 2.34 0.39 0.52
H 0.97 -2.32 0.42
H 1.32 -1.38 1.88
H 2.64 -1.97 0.86
H -1.43 1.26 0.85
H -0.92 -1.72 1.39
H -2.31 -0.76 1.87
H -0.75 -0.48 2.63
H -1.34 0.71 -1.50
H -2.41 -1.73 -1.66
H -0.68 -1.50 -2.76

Transition state (Å), 52.0 kcal/mol above it:
C -0.51 2.79 0.11
C 0.74 2.07 0.18
C 0.73 0.72 0.04
C 1.97 -0.08 -0.11
C 1.96 -1.46 0.51
Cl 2.39 -0.26 -1.88
C -0.67 0.14 0.04
C -1.08 -0.53 1.35
C -1.01 -0.55 -1.16
P -1.91 -2.10 -1.24
H -1.07 2.79 -0.81
H -0.66 3.66 0.74
H 1.67 2.59 0.37
H 2.80 0.50 0.29
H 1.17 -2.07 0.06
H 1.78 -1.38 1.58
H 2.91 -1.95 0.34
H -1.23 1.19 0.11
H -0.61 -1.51 1.47
H -2.16 -0.66 1.39
H -0.79 0.10 2.19
H -0.57 -0.20 -2.09
H -3.09 -1.74 -0.55
H -2.46 -1.94 -2.53

Product (Å), at -14.7 kcal/mol:
C -0.59 2.61 0.36
C 0.66 1.81 0.18
C 0.72 0.49 -0.04
C 2.06 -0.17 -0.19
C 2.25 -1.41 0.66
Cl 2.32 -0.64 -1.93
C -0.50 -0.36 -0.11
C -1.08 -0.80 1.21
C -1.05 -0.67 -1.29
P -2.50 -1.76 -1.51
H -0.63 3.42 -0.37
H -0.61 3.07 1.35
H 1.60 2.36 0.23
H 2.84 0.56 0.01
H 1.50 -2.16 0.42
H 2.16 -1.14 1.71
H 3.24 -1.84 0.49
H -1.48 2.00 0.24
H -0.30 -1.13 1.89
H -1.80 -1.61 1.09
H -1.59 0.03 1.69
H -0.57 -0.32 -2.19
H -3.44 -1.01 -0.76
H -2.92 -1.22 -2.74

Changing bonds at start, saddle and product (Å; atoms numbered as listed): C3–C9 1.53, 2.47, 2.46; C7–H18 1.08, 1.20, 2.58; C1–H18 2.61, 1.75, 1.09